Computed reactions and their energies (gas phase, no zero-point energy; reactants and products apart; closed-shell steps only; from a machine-learned potential, ±3 kJ/mol)

reactant: NC(=O)CBc1ccncc1
product: N=C1CBC2(C=CN=CC2)O1
reaction energy: +180 kJ/mol

reactant: NC(=O)CBc1ccncc1
product: CBc1ccncc1.N=C=O
reaction energy: +64 kJ/mol

reactant: NC(=O)CBc1ccncc1
product: N=C1CB[C@H]2C=CN=C[C@@H]2O1
reaction energy: +173 kJ/mol

reactant: C1SC2=C1[SiH2]2.S=C1SC12CO2
product: S=C1C2=C([SiH2]SC13CO3)SC2
reaction energy: -479 kJ/mol

reactant: C1SC2=C1[SiH2]2.S=C1SC12CO2
product: C1=C2[SiH2][C@]2(S[C@H]2S[C@@]23CO3)S1
reaction energy: -114 kJ/mol

reactant: C1SC2=C1[SiH2]2.S=C1SC12CO2
product: C[C@]1(O[Si@H]2C3=C2SC3)SC1=S
reaction energy: -356 kJ/mol

reactant: CC1=C[C@H](CF)[C@@H](C)O1
product: C=C1C=C(C)OC1C.F
reaction energy: +31 kJ/mol

reactant: CC1=C[C@H](CF)[C@@H](C)O1
product: C=CC(/C=C(/C)O)CF
reaction energy: +62 kJ/mol

reactant: CC1=C[C@H](CF)[C@@H](C)O1
product: CC/C(=C\C(C)=O)CF
reaction energy: +8 kJ/mol

reactant: CC1=C[C@H](CF)[C@@H](C)O1
product: C/C=C(/CF)CC(C)=O
reaction energy: +12 kJ/mol

reactant: CC1=C[C@H](CF)[C@@H](C)O1
product: C=CC(CF)CC(C)=O
reaction energy: +19 kJ/mol

reactant: CC1=C[C@H](CF)[C@@H](C)O1
product: CC1=C[C-](CF)C(C)[OH+]1
reaction energy: +317 kJ/mol